Substitution at oxygen, calculated (gas phase, electronic energies; relative to the pair in contact; products in contact; closed-shell steps only; machine-learned potential, ±0.6 kcal/mol)

barrier, reaction energy in kcal/mol
O=[N+]([O-])CF.[Cl-] → O=NCF.[O-]Cl: 66.4, 61.0
N#CCCF.O=[N+]=O → N#[O+].[O-][N+]#CCCF: 43.1, 11.2
CC(=O)OCF.O=[N+]=O → CC#[O+].O=[N+]([O-])OCF: 15.4, 6.5
O=[N+]([O-])CF.[CH2-]C#N → N#CC[O-].O=NCF: 13.8, -18.4